Loss of carbon dioxide: 5 computed examples (gas phase, no zero-point energy; products apart; closed-shell steps only)

reaction energy, barrier in kcal/mol
O=COC(=O)N=S>>O=C=NS.O=C=O  -45.6 ± 2.1  29.5 ± 2.1
COC(C#N)(CCC(=O)O)OC>>CCC(C#N)(OC)OC.O=C=O  -5.3 ± 0.8  76.2 ± 0.8
COC(CCC(=O)O)(OC)C(C)C>>CCC(OC)(OC)C(C)C.O=C=O  -5.5 ± 0.5  76.3 ± 0.5
CC(C)=C(C)OC=O>>CC=C(C)C.O=C=O  -17.9 ± 0.3  76.4 ± 0.4
COC([SiH3])(CCC(=O)O)OC>>CCC([SiH3])(OC)OC.O=C=O  -2.6 ± 0.8  77.6 ± 0.8